Partners for COCOC(F)(F)F: lowest calculated barriers found (gas phase, no zero-point energy; relative to separate molecules; products apart, ions in contact; closed-shell steps only; from a machine-learned potential)

| partner | products | barrier (kcal/mol) | reaction energy (kcal/mol) |
|---|---|---|---|
| 1-methoxybutadiene | CO/C=C/CCC(OC)OC(F)(F)F | 90.3 ± 1.0 | -23.4 ± 1.0 |
| formonitrile oxide | COCO/N=C\OC(F)(F)F | 43.2 ± 0.8 | -21.7 ± 0.8 |
| hydroxylamine | CNO.OCOC(F)(F)F | 67.6 ± 0.7 | -6.9 ± 0.7 |
| 1,3-butadiene | C/C=C\CC(OC)OC(F)(F)F | 54.9 ± 2.2 | -26.6 ± 0.8 |
| dimethylamine | CN(C)C.OCOC(F)(F)F | 60.6 ± 0.8 | -7.4 ± 0.8 |
| N,N-dimethylvinylamine | COCCC=[N+](C)C.[O-]C(F)(F)F | 33.4 ± 1.0 | -6.7 ± 0.9 |
| ethanol | CCOCOC.OC(F)(F)F | 40.3 ± 0.8 | -4.5 ± 0.8 |
| hydrogen fluoride | COCF.OC(F)(F)F | 29.2 ± 0.6 | -0.8 ± 0.6 |
| 2-methoxybutadiene | C=CC(CCOC)(OC)OC(F)(F)F | 42.1 ± 1.0 | -14.8 ± 1.0 |
| methylenetrimethylphosphorane | C=P(C)(C)CC(F)(F)OCOC.F | 51.5 ± 0.9 | -1.6 ± 0.9 |
| phosphaethene | [CH2-][O+](COC(F)(F)F)PC | 64.8 ± 0.7 | 51.8 ± 0.7 |